Computed reactions, easiest found (gas phase, no zero-point energy; products apart; closed-shell steps only; machine-learned potential, ±0.6 kcal/mol)

reaction, barrier, reaction energy (kcal/mol)
O=C(Cc1ccncc1)SCc1ccccc1>>C=C1C=CC=CC1OC(=S)Cc1ccncc1  63  43
CC(=O)SCP(C)C>>CC(=S)OCP(C)C  61  15
CC(=O)SCP(C)C>>C=C=O.CP(C)CS  69  35
CC(=O)SCP(C)C>>C=C(O)SCP(C)C  71  22
CSCSC(C)=O>>C=S.CSC(C)=O  40  25
CSCSC(C)=O>>CSCOC(C)=S  50  12
CSCSC(C)=O>>C=C=O.CSCS  68  34
CSCSC(C)=O>>C=C(O)SCSC  70  20
CSCSC(C)=O>>CC(=O)CSCS  76  7
CSCSC(C)=O>>C=S.COC(C)=S  90  39
CSCSC(C)=O>>C.O=C1CSCS1  101  4
CSC(=O)COc1ccccc1>>C=C(OC1C=CC=CC1=O)SC  62  41
CSC(=O)COc1ccccc1>>CS.O=C=COc1ccccc1  67  45
CSC(=O)COc1ccccc1>>C=S.O=CCOc1ccccc1  124  41
O=C(CC1CCC1)SCc1ccncc1>>C=C1CCC1.O=CSCc1ccncc1  83  32
O=C(CCCO)SCC(F)F>>FC(F)CS.O=C1CCCO1  41  3
O=C(CCCO)SCC(F)F>>OC1(SCC(F)F)CCCO1  43  5
O=C(CCCO)SCC(F)F>>F.O=C(CCCO)S/C=C/F  70  24
O=C(CCCO)SCC(F)F>>C=CCC(=O)SCC(F)F.O  70  13
O=C(CCCO)SCC(F)F>>OCC/C=C(/O)SCC(F)F  71  20
O=C(CCCO)SCC(F)F>>C=C(F)F.OCCCC(O)=S  75  32
O=C(CCCO)SCC(F)F>>C=O.CCC(=O)SCC(F)F  95  18
CSC(=O)CCO>>C=C(O)SC.C=O  46  42
CSC(=O)CCO>>CSC1(O)CCO1  58  24
CSC(=O)CCO>>CS.O=C1CCO1  58  22
CSC(=O)CCO>>C=CC(=O)SC.O  59  13
CSC(=O)CCO>>COC(=S)CCO  67  14
CSC(=O)CCO>>CS.O=C=CCO  70  38
CSC(=O)CCO>>CS/C(O)=C\CO  73  23
CSC(=O)CCO>>C=C.CSC(=O)O  76  13
CSC(=O)CCO>>CS/C(O)=C/CO  76  20
CSC(=O)CCO>>C=O.CSC(C)=O  95  20
CC(=O)SCS(C)=O>>CC(=O)S[CH-][S+](C)O  45  20
CC(=O)SCS(C)=O>>[CH2-][S+]1CSC(C)(O)O1  48  30
CC(=O)SCS(C)=O>>C=C(O)SCS(C)=O  48  16
CC(=O)SCS(C)=O>>[CH2-][S+](O)CSC(C)=O  52  30
CC(=O)SCS(C)=O>>C=S.CC(=O)S(C)=O  53  36
CC(=O)SCS(C)=O>>[CH2-][S+](C)OSC(C)=O  68  35
CC(=O)SCS(C)=O>>CCS(=O)SC(C)=O  78  -4